Substituent effects on [R]CC(=O)Cl with phosphine, computed (gas phase, electronic energies; reactants and products apart; closed-shell steps only; lowest routes found; from a machine-learned potential, ±0.02 eV)

R = allyl: C=CCCC(=O)Cl.P → C=CCCC=O.PCl

barrier relative to R = H, reaction energy (eV)
- allyl  -0.07  -0.09
- oxiranyl  -0.04  -0.11
- cyclopropyl  -0.03  -0.07
- dimethylamino  -0.03  -0.07
- 4-(trifluoromethyl)phenyl  -0.02  -0.12
- H  0.00  -0.10
- fluoro  0.00  -0.16
- trifluoromethoxy  +0.03  -0.19
- fluoromethyl  +0.06  -0.13
- chloromethyl  +0.06  -0.13
- 2-oxopropyl  +0.09  -0.12
- cyano  +0.10  -0.22
- acetamido  +0.10  -0.18
(R = H: 2.33 eV)